Computed reactions, easiest found (gas phase, electronic energies; relative to separate molecules; closed-shell steps only; machine-learned potential, ±0.6 kcal/mol)

reactant: C=CC=C.CS(=O)CO
product: C/C=C\CCS(=O)CO
reaction energy: -18.2 kcal/mol
barrier: 55.5 kcal/mol

reactant: C=CC=C.CS(=O)CO
product: C=CC(C)O[S+]([CH2-])CO
reaction energy: 15.2 kcal/mol
barrier: 63.4 kcal/mol

reactant: C=CC=C.CS(=O)CO
product: C=CC(C)O[S+](C)[CH-]O
reaction energy: 18.6 kcal/mol
barrier: 66.8 kcal/mol


reactant: C#CCO.CN=[N+]=[N-]
product: Cn1nncc1CO
reaction energy: -71.8 kcal/mol
barrier: 17.2 kcal/mol

reactant: C#CCO.CN=[N+]=[N-]
product: Cn1cc(CO)nn1
reaction energy: -71.8 kcal/mol
barrier: 17.2 kcal/mol